Computed reactant, transition state and product (electronic energies, gas phase; machine-learned potential, ±0.02 eV)

C=CC(F)(CN=N)NCC → C=NNC/C=C(\F)NCC ([3,3] sigmatropic shift)

22
reactant, positions in Å
C 1.0 1.9 1.3
C 1.1 0.7 0.9
C 0.5 0.1 -0.3
F 0.0 1.2 -1.1
C 1.5 -0.6 -1.2
N 2.7 0.2 -1.4
N 2.9 0.7 -2.5
N -0.6 -0.8 -0.1
C -1.8 -0.2 0.6
C -2.8 -1.2 0.8
H 1.5 2.2 2.3
H 0.6 2.7 0.7
H 1.6 -0.1 1.6
H 1.0 -0.9 -2.1
H 1.8 -1.5 -0.7
H 2.1 0.4 -3.2
H -0.3 -1.6 0.3
H -2.1 0.7 0.1
H -1.4 0.2 1.6
H -3.7 -0.8 1.3
H -3.2 -1.6 -0.2
H -2.5 -2.1 1.4

22
transition state, 1.90 eV above the reactant
C 1.8 2.0 0.2
C 1.0 0.9 0.6
C 0.0 0.3 -0.2
F -0.6 1.1 -1.1
C 1.4 -0.6 -1.6
N 2.6 -0.2 -1.2
N 2.9 1.1 -1.4
N -0.7 -0.8 0.2
C -2.0 -0.4 0.9
C -2.8 -1.7 1.2
H 2.6 2.4 0.8
H 1.3 2.7 -0.5
H 1.4 0.3 1.5
H 0.9 -0.1 -2.3
H 1.2 -1.7 -1.5
H 2.2 1.5 -2.1
H -0.2 -1.5 0.7
H -2.5 0.2 0.3
H -1.8 0.1 1.9
H -3.7 -1.5 1.7
H -3.0 -2.2 0.2
H -2.2 -2.4 1.8

22
product, -0.23 eV relative to the reactant
C 1.8 1.3 -0.6
C 0.8 0.4 0.1
C -0.5 0.6 0.1
F -1.0 1.7 -0.4
C 3.4 -1.3 -2.3
N 3.3 -0.4 -1.4
N 2.4 0.7 -1.8
N -1.5 -0.3 0.6
C -2.4 0.2 1.5
C -3.4 -0.8 1.9
H 2.6 1.6 0.1
H 1.3 2.2 -0.9
H 1.2 -0.5 0.6
H 2.9 -1.3 -3.3
H 4.1 -2.1 -2.1
H 1.7 0.4 -2.5
H -1.1 -1.2 0.9
H -2.9 1.1 1.1
H -1.9 0.6 2.4
H -4.2 -0.5 2.6
H -4.0 -1.2 1.0
H -3.0 -1.7 2.4

Bond lengths, start to saddle to product (Å; atoms in order): C3–C5 1.52, 2.19, 4.96; C1–N7 4.44, 2.14, 1.46


CC#COC1(C(C)=O)C=CC1 → CC(=O)C1=CC(C(C)=C=O)C1 ([3,3] sigmatropic shift)

21
reactant, positions in Å
C -2.8 -1.8 2.0
C -1.6 -1.1 1.6
C -0.5 -0.6 1.2
O 0.6 -0.0 0.9
C 0.6 0.5 -0.5
C 2.0 1.0 -0.7
C 3.1 0.3 -0.0
O 2.2 2.0 -1.4
C 0.1 -0.3 -1.6
C -0.8 0.6 -1.9
C -0.6 1.5 -0.8
H -2.9 -2.8 1.5
H -2.8 -1.9 3.1
H -3.7 -1.2 1.8
H 3.1 0.4 1.1
H 4.1 0.6 -0.4
H 3.0 -0.8 -0.2
H 0.4 -1.3 -2.0
H -1.5 0.6 -2.8
H -0.2 2.5 -1.1
H -1.3 1.5 -0.0

21
transition state, 0.87 eV above the reactant
C -3.0 -1.3 1.2
C -1.7 -0.8 1.1
C -0.5 -0.4 1.4
O 0.6 0.0 1.3
C 0.8 0.6 -0.5
C 2.2 1.1 -0.4
C 3.3 0.1 -0.1
O 2.4 2.3 -0.5
C 0.2 -0.5 -1.3
C -1.0 0.1 -1.1
C -0.5 1.4 -0.6
H -3.1 -2.3 0.6
H -3.3 -1.6 2.2
H -3.8 -0.6 0.8
H 3.2 -0.2 0.9
H 4.2 0.5 -0.3
H 3.1 -0.8 -0.7
H 0.6 -1.4 -1.6
H -2.0 -0.3 -1.5
H -0.4 2.2 -1.4
H -0.9 1.8 0.3

21
product, -1.74 eV relative to the reactant
C -3.1 -0.4 1.2
C -1.6 -0.7 1.0
C -0.9 -1.2 2.0
O -0.3 -1.6 2.9
C 0.9 0.5 -0.7
C 2.1 1.1 -1.0
C 3.4 0.3 -1.0
O 2.1 2.3 -1.3
C 0.5 -0.8 -0.4
C -1.0 -0.5 -0.3
C -0.6 1.0 -0.6
H -3.7 -0.9 0.6
H -3.4 -0.5 2.2
H -3.2 0.7 1.0
H 3.5 -0.2 -0.1
H 4.2 0.9 -1.2
H 3.3 -0.4 -1.8
H 1.1 -1.7 -0.3
H -1.6 -1.0 -1.1
H -1.0 1.4 -1.6
H -0.8 1.7 0.2

Changing bonds at start, saddle and product (Å; atoms numbered as listed): O4–C5 1.44, 1.90, 4.34; C2–C10 3.98, 2.48, 1.50


CC(=O)C(C)C(C)=S → C=C1S[C@@](C)(O)[C@H]1C

18
reactant, positions in Å
C 1.6 -1.5 -1.2
C 0.2 -0.8 -0.9
O -0.8 -1.4 -1.1
C 0.3 0.6 -0.2
C -0.8 1.5 -0.7
C 0.2 0.3 1.3
C -1.1 0.1 1.9
S 1.6 0.3 2.2
H 1.4 -2.5 -1.5
H 2.2 -1.4 -0.3
H 2.0 -0.9 -2.0
H 1.3 1.0 -0.4
H -1.8 1.0 -0.6
H -0.8 2.4 -0.2
H -0.7 1.7 -1.8
H -1.0 -0.3 2.9
H -1.7 1.0 1.8
H -1.7 -0.7 1.3

18
transition state, 1.94 eV above the reactant
C 1.4 -1.3 -1.4
C 0.4 -0.8 -0.5
O -0.6 -1.5 -0.2
C 0.4 0.6 0.1
C -0.6 1.5 -0.7
C 0.1 0.3 1.5
C -1.2 0.2 1.9
S 1.5 -0.4 2.3
H 1.2 -2.3 -1.8
H 2.4 -1.2 -0.9
H 1.4 -0.6 -2.3
H 1.4 1.0 -0.0
H -1.6 1.1 -0.7
H -0.7 2.5 -0.2
H -0.3 1.7 -1.7
H -1.4 -0.3 2.9
H -2.0 0.7 1.4
H -1.1 -1.1 0.6

18
product, +0.44 eV relative to the reactant
C 1.9 -1.0 -1.0
C 0.5 -0.9 -0.3
O -0.4 -1.7 -1.1
C 0.0 0.5 -0.0
C -1.2 1.0 -0.8
C -0.2 0.3 1.4
C -0.7 1.0 2.4
S 0.5 -1.3 1.5
H 2.2 -2.1 -1.0
H 2.6 -0.4 -0.5
H 1.8 -0.7 -2.0
H 0.9 1.2 -0.2
H -2.0 0.4 -0.6
H -1.4 2.0 -0.5
H -1.0 1.0 -1.9
H -0.8 0.7 3.4
H -1.1 2.0 2.2
H -1.2 -1.8 -0.6

Changing bonds at start, saddle and product (Å; atoms numbered as listed): C7–H18 1.09, 1.78, 4.14; C2–S8 3.52, 3.02, 1.86; O3–H18 2.58, 1.07, 0.96